Computed reactions and their energies (electronic energies, gas phase; relative to separate molecules; products apart, ions in contact; closed-shell steps only; from a machine-learned potential)

From O=C=NCOC1(Cl)CO1

| product | reaction energy (kJ/mol) |
|---|---|
| C=NC(=O)OCC(=O)Cl | -113 ± 3 |
| C=NC(=O)Cl.O=C1CO1 | 70 ± 3 |
| O=C=NCOC(=O)CCl | -161 ± 3 |
| C=NC(=O)COC(=O)Cl | -96 ± 3 |

From C=CC(=O)CO.Fc1cncs1

| product | reaction energy (kJ/mol) |
|---|---|
| [O-]/C(=C\C[n+]1csc(F)c1)CO | 71 ± 4 |
| O=C(CO)[C@@H]1C[C@H]2N=C[C@]1(F)S2 | -52 ± 4 |
| OCC1=CC[C@@H]2N=CS[C@]2(F)O1 | -84 ± 4 |
| OCC1=CC[C@@]2(F)SC=N[C@H]2O1 | -70 ± 4 |
| OC/C(O)=C/Cc1ncsc1F | -78 ± 4 |
| C=C/C(=C\O)OC1NC=C(F)S1 | 68 ± 4 |

From O=C(O)C/C=C\Br

| product | reaction energy (kJ/mol) |
|---|---|
| C=CCBr.O=C=O | -22 ± 2 |
| OC(O)=C/C=C\Br | 80 ± 2 |
| O.O=C=C/C=C\Br | 138 ± 2 |
| O=C1CCC(Br)O1 | -38 ± 2 |
| C=C(Br)CC(=O)O | 3 ± 2 |

From FC1=C(Cl)NCN1

| product | reaction energy (kJ/mol) |
|---|---|
| C=[NH+][C-](F)C(=N)Cl | 66 ± 2 |
| FC1=C(Cl)[NH2+]C[N-]1 | 93 ± 2 |
| FC1=C(Cl)[N-]C[NH2+]1 | 129 ± 2 |
| FC1=NCN=C1Cl.[H][H] | 25 ± 2 |
| C=NC(F)C(=N)Cl | -22 ± 2 |

From C=C=C1C=NC(CF)N1

| product | reaction energy (kJ/mol) |
|---|---|
| C=CC1=NC(CF)N=C1 | -95 ± 3 |
| C=C=c1cnc(=C)[nH]1.F | 16 ± 3 |
| C=Cc1cnc(CF)[nH]1 | -165 ± 3 |
| C=C=C(C=N)/N=C/CF | 69 ± 3 |

From COC(CBr)C(N)=S

| product | reaction energy (kJ/mol) |
|---|---|
| COC(CBr)C(=N)S | 58 ± 2 |
| CO/C(CBr)=C(\N)S | 69 ± 2 |
| C=O.N/C(S)=C/CBr | 111 ± 2 |
| C=O.N/C(S)=C\CBr | 111 ± 2 |
| Br.C=C(OC)C(N)=S | 65 ± 2 |
| COC(Br)CC(N)=S | -12 ± 2 |
| CO/C(CBr)=C(/N)S | 71 ± 2 |
| COCCBr.N=C=S | 82 ± 2 |

From CS(=O)/C=C/Br

| product | reaction energy (kJ/mol) |
|---|---|
| [CH2-][S+](O)/C=C/Br | 129 ± 2 |
| C=S(=O)=CCBr | 177 ± 2 |

From C[BH-](C)[NH+]1CC1C(F)(F)F

| product | reaction energy (kJ/mol) |
|---|---|
| C=CC(F)(F)F.CB(C)N | -149 ± 3 |
| CB(C)NC(C)C(F)(F)F | -238 ± 3 |
| CB(C)NCCC(F)(F)F | -231 ± 3 |
| CCBNC(C)C(F)(F)F | -186 ± 3 |
| CBNCC(C)C(F)(F)F | -198 ± 3 |
| C[BH-](C)[NH+]1CC(F)C1(F)F | 29 ± 3 |
| C[BH-](C)/[NH+]=C(\C)C(F)(F)F | -59 ± 3 |

From C[C@](Br)(C=O)[C@]1(C)CO1

| product | reaction energy (kJ/mol) |
|---|---|
| C[C@@H](C=O)[C@@](C)(Br)C=O | -78 ± 3 |
| C=C(CO)C(C)(Br)C=O | -31 ± 3 |

From C=C(C)NC(N)(Cl)CN

| product | reaction energy (kJ/mol) |
|---|---|
| C=C(C)NC(=[NH2+])CN.[Cl-] | -26 ± 3 |
| CC(C)=N.N=C(Cl)CN | 51 ± 3 |

From ONC(O)C1(F)CC1

| product | reaction energy (kJ/mol) |
|---|---|
| NO.O=CC1(F)CC1 | 57 ± 2 |
| NC(=O)C1(F)CC1.O | -219 ± 2 |
| N=C(O)C1(F)CC1.O | -163 ± 2 |
| F.ONC(O)=C1CC1 | 86 ± 2 |
| OC(O)NC1(F)CC1 | -173 ± 2 |
| F.ONC(O)C1=CC1 | 154 ± 2 |

From CC(=O)O[CH]([N+]#N)[Al-]([Cl])([Cl])[Cl]

| product | reaction energy (kJ/mol) |
|---|---|
| CC(=O)/[O+]=[CH]\[Al-]([Cl])([Cl])[Cl].N#N | -43 ± 3 |